[R]C1CO1 with methanethiolate: computed barriers for 8 substituents R (gas phase, electronic energies; relative to the pair in contact; lowest routes found; machine-learned potential)

R = ethynyl: C#CC1CO1.C[S-] → C#CC(=C)[O-].CS

barrier, kcal/mol
C#CC1CO1.C[S-] → C#CC(=C)[O-].CS: 47.5 ± 2.1
C1CO1.C[S-] → C=C[O-].CS: 45.3 ± 2.0
C[S-].Clc1ccc(C2CO2)cc1 → C=C([O-])c1ccc(Cl)cc1.CS: 47.4 ± 2.2
C[S-].SC1CO1 → C=C([O-])S.CS: 37.4 ± 2.0
C[S-].Fc1ccc(C2CO2)cc1 → C=C([O-])c1ccc(F)cc1.CS: 50.8 ± 2.2
C[S-].N#CCC1CO1 → C=C([O-])CC#N.CS: 45.7 ± 2.1
C[S-].c1coc(C2CO2)c1 → C=C([O-])c1ccco1.CS: 48.7 ± 2.1
C1CC1C1CO1.C[S-] → C=C([O-])C1CC1.CS: 47.2 ± 2.1